[1,4] hydrogen shift, calculated barrier (gas phase, electronic energies; closed-shell steps only)

barrier in kcal/mol
C=C1CN=C=C(Cl)/C1=C(/C)O>>C=C1C[N+]#CC(Cl)/C1=C(/C)[O-]  25.5 ± 0.8
O/C(F)=C(\O)S>>[O-]/C(F)=C(\[OH2+])S  34.5 ± 0.4
CSc1oc(C)[s+]c1[O-]>>C=C1OC(SC)C(=O)S1  60.2 ± 0.7
O=C1C[SiH](Cl)CO1>>OC1=[O+]C[Si-](Cl)C1  74.1 ± 0.5
C/C=C1\N[C@@H](O)C=N[C@H]1C>>CC[C-]1[NH+]=C(O)C=NC1C  75.0 ± 2.1
CCCO/C(OC)=C(/N)C#N>>CCCO/C(OC)=C(/[NH-])C#[NH+]  89.4 ± 2.1